Computed barriers and reaction energies (gas phase, no zero-point energy; products apart; ±0.03 eV)

N#C/[CH:4]=C/[S:3][CH2:2]C=[CH2:1]>>N#C[CH:4](C=[S:3])[CH2:1]C=[CH2:2]
broken C2–S3; formed C1–C4
activation energy 1.41 eV, ΔE +0.15 eV

N#C/C=[CH:4]/[S:3][CH2:2]C=[CH2:1]>>C([CH3:1])=[CH2:2].N#CC=[C:4]=[S:3]
broken C2–S3, C4–H5; formed C1–H5
activation energy 1.92 eV, ΔE +1.10 eV

C=[CH:1][CH2:2][S:3]/C=[CH:4]/C#N>>C=[C:1]=[CH2:2].N#C[CH2:4]C=[S:3]
broken C1–H5, C2–S3; formed C4–H5
activation energy 2.72 eV, ΔE +1.67 eV

C=C[CH2:1]S/[CH:2]=C/C#[N:3]>>C=C[C@H:1]1S[C@H:2]1C=C=[NH:3]
broken C1–H4; formed C1–C2, N3–H4
activation energy 4.07 eV, ΔE +0.99 eV

C[Si](C)(C)/[CH:4]=C/[S:3][CH2:2]C=[CH2:1]>>C[Si](C)(C)[CH:4](C=[S:3])[CH2:1]C=[CH2:2]
broken C2–S3; formed C1–C4
activation energy 1.36 eV, ΔE -0.12 eV

C[Si](C)(C)/C=[CH:4]/[S:3][CH2:2]C=[CH2:1]>>C([CH3:1])=[CH2:2].C[Si](C)(C)C=[C:4]=[S:3]
broken C2–S3, C4–H5; formed C1–H5
activation energy 2.02 eV, ΔE +0.62 eV

C[Si](C)(C)/[CH:4]=[CH:3]/S[CH2:2]C=[CH2:1]>>C[Si](C)(C)[CH:4]1[CH2:1]C=[CH:2]S[CH2:3]1
broken C2–H5; formed C1–C4, C3–H5
activation energy 2.68 eV, ΔE -0.88 eV

C[Si](C)(C)/[CH:3]=[CH:2]/SCC=[CH2:1]>>C[Si](C)(C)[CH2:3][CH:2]1SCC=[CH:1]1
broken C1–H4; formed C1–C2, C3–H4
activation energy 3.93 eV, ΔE -0.82 eV

C[Si](C)(C)/[CH:3]=C/SC[CH:2]=[CH2:1]>>C[Si](C)(C)[C:3]1=CSC[CH2:2][CH2:1]1
broken C3–H4; formed C1–C3, C2–H4
activation energy 4.22 eV, ΔE -1.05 eV

O=C(O)C/[CH:4]=C/[S:3][CH2:2]C=[CH2:1]>>O=C(O)C[CH:4](C=[S:3])[CH2:1]C=[CH2:2]
broken C2–S3; formed C1–C4
activation energy 1.39 eV, ΔE -0.11 eV

O=C(O)C/[CH:4]=[CH:3]/S[CH2:2]C=[CH2:1]>>O=C(O)C[CH:4]1[CH2:1]C=[CH:2]S[CH2:3]1
broken C2–H5; formed C1–C4, C3–H5
activation energy 2.77 eV, ΔE -1.03 eV

C=C[CH:1]([S:2]/C=C/c1ccc(F)cc1)[SH:3]>>C=C[CH:1]=[S:3].Fc1ccc(/C=C/[SH:2])cc1
broken C1–S2, S3–H4; formed S2–H4
activation energy 1.88 eV, ΔE +0.76 eV

Fc1ccc(/C=[CH:4]/[S:3][CH:2](S)C=[CH2:1])cc1>>Fc1ccc(C=[C:4]=[S:3])cc1.S/[CH:2]=C\[CH3:1]
broken C2–S3, C4–H5; formed C1–H5
activation energy 2.08 eV, ΔE +0.85 eV

C=[CH:1][CH:2](S)[S:3]/C=[CH:4]/c1ccc(F)cc1>>C=[C:1]=[CH:2]S.Fc1ccc([CH2:4]C=[S:3])cc1
broken C1–H5, C2–S3; formed C4–H5
activation energy 2.59 eV, ΔE +1.58 eV